Easiest computed reactions found for c1ccc(-c2ccco2)cc1, by partner (gas phase, no zero-point energy; relative to separate molecules; from a machine-learned potential, ±0.8 kcal/mol)

barrier and reaction energy in kcal/mol
borane → BC1(c2ccccc2)CC=CO1   4.6   -10.4
furan → C1=C[C@H]2[C@@H]3C=C[C@@H](O3)[C@@]2(c2ccccc2)O1   32.6   +6.0
hydrogen sulfide → SC1(c2ccccc2)C=CCO1   37.5   +3.4
nitric acid → ON1O[C@H]2C=CO[C@@]2(c2ccccc2)O1   38.8   +6.2
phosphine → PC1(c2ccccc2)C=CCO1   40.9   +1.9
imidazole → C1=C[C@H]2C(c3ccco3)=C[C@@H]1[C@H]1N=CN[C@H]12   43.0   +16.9